Easiest reactions found, calculated (electronic energies, gas phase; products apart; ±0.6 kcal/mol)

reactant: CC(C=N)O/N=C\S
product: C/C=C/NC(S)N=O
barrier: 45.9 kcal/mol
reaction energy: 18.9 kcal/mol

reactant: CC(C=N)O/N=C\S
product: C=CC=N.O=NCS
barrier: 61.3 kcal/mol
reaction energy: 35.5 kcal/mol